Calculated relative energies of isomers, kcal/mol (gas phase, electronic energies; best shapes found; from a machine-learned potential, ±0.5 kcal/mol)

C=C(O)CC(C)=O  0.0
C=C(O)CCC=O  5.8
C=C(O)/C=C/CO  16.8
CC(=O)CC1CO1  18.9
O[C@@]12COC[C@@H]1C2  25.2
C=C(O)CC1CO1  28.0

CNC1CSC=N1  0.0
CNC1N=CCS1  3.0
CN/C=N/CC=S  14.9
C/N=C/N=C\CS  16.0

C=C1OBC(C)O1  0.0
CC1BCC(=O)O1  10.2
C=CBCC(=O)O  11.4
CC1BC=C(O)O1  11.8
CC(O)BC=C=O  22.3
O=C1C[BH2-]CC=[O+]1  33.4

OC1CCNC1  0.0
C=C(O)CCN  5.2
CC1(O)CCN1  7.9